Computed reactions, easiest found (gas phase, electronic energies; reactants and products apart; closed-shell steps only; from a machine-learned potential)

From CC(C)=C1CC1(O)Cl

| product | barrier (eV) | reaction energy (eV) | kind |
|---|---|---|---|
| CC(C)=C1CC1=O.Cl | 1.61 ± 0.03 | 0.67 ± 0.02 | loss of hydrogen chloride |


From COC/[NH+]=C/CS(C)=O

| product | barrier (eV) | reaction energy (eV) | kind |
|---|---|---|---|
| COCN/C=C\[S+](C)O | 1.83 ± 0.03 | 0.18 ± 0.03 | [1,3] hydrogen shift |
| COC/N=C/C[S+](C)O | 1.84 ± 0.03 | 0.25 ± 0.03 |  |
| C=C[NH+](COC)S(C)=O | 1.86 ± 0.03 | 0.92 ± 0.03 | [1,3] shift of a group |
| [CH2-][S+]1CC([NH2+]COC)O1 | 2.49 ± 0.03 | 1.24 ± 0.03 |  |


From C=C([SiH2]O)B(C)OCNN

| product | barrier (eV) | reaction energy (eV) | kind |
|---|---|---|---|
| C=C([SiH2]OCNN)B(C)O | 2.05 ± 0.03 | -0.01 ± 0.03 |  |
| C=CB(C)OCNN.O=[SiH2] | 3.05 ± 0.03 | 2.13 ± 0.03 |  |
| C=C(B(C)OC)[SiH](O)NN | 3.80 ± 0.03 | -0.82 ± 0.03 |  |


From C#C/C(Cl)=C(/CO)COC

| product | barrier (eV) | reaction energy (eV) | kind |
|---|---|---|---|
| C=C=C(Cl)/C(=C/OC)CO | 1.99 ± 0.03 | -0.16 ± 0.03 | [1,5] hydrogen shift |
| C#CC(Cl)C(=C)CO.C=O | 2.41 ± 0.03 | 0.61 ± 0.03 | loss of formaldehyde |
| C=C(CO)C(Cl)=C=COC | 2.87 ± 0.03 | -0.16 ± 0.03 | [1,5] shift of a group |
| C=C=C(Cl)/C(=C/O)COC | 3.45 ± 0.03 | -0.26 ± 0.03 | [1,5] hydrogen shift |


From CC(=O)[C@]1([C@@H](C)CO)CS1

| product | barrier (eV) | reaction energy (eV) | kind |
|---|---|---|---|
| CC(=O)[C@H](C=S)[C@@H](C)CO | 2.48 ± 0.03 | 0.15 ± 0.03 |  |
| CC(=O)/C(CS)=C(/C)CO | 2.74 ± 0.03 | 0.12 ± 0.03 |  |
| CC(=O)C(=S)CC(C)CO | 3.03 ± 0.09 | 0.11 ± 0.03 |  |
| C=C(C)C1(C(C)=O)CS1.O | 3.04 ± 0.03 | 0.45 ± 0.03 | loss of water |


From C=CC/C(C)=N\C

| product | barrier (eV) | reaction energy (eV) | kind |
|---|---|---|---|
| C=N[C@]1(C)C[C@@H]1C | 1.83 ± 0.02 | 0.28 ± 0.02 |  |
| C=CCC(=C)NC | 2.80 ± 0.02 | 0.06 ± 0.02 | [1,3] hydrogen shift |
| C#C.C=C(C)NC | 3.21 ± 0.02 | 1.72 ± 0.02 | loss of acetylene |
| CC1=NCC(C)C1 | 3.72 ± 0.02 | -1.07 ± 0.02 |  |


From CC(=O)C1=C(N)SCCO1

| product | barrier (eV) | reaction energy (eV) | kind |
|---|---|---|---|
| C/C(O)=C1\OCCSC1=N | 0.37 ± 0.03 | 0.19 ± 0.03 | [1,5] hydrogen shift |
| C=COC(C(C)=O)C(N)=S | 3.19 ± 0.03 | 0.42 ± 0.03 |  |


From CC1(F)OCC=C=C1Br

| product | barrier (eV) | reaction energy (eV) | kind |
|---|---|---|---|
| C=CC#CBr.CC(=O)F | 1.26 ± 0.03 | -0.36 ± 0.03 | retro-[4+2] cycloaddition |
| C#C/C(Br)=C(\C)F.C=O | 1.59 ± 0.03 | 0.50 ± 0.03 | retro-[4+2] cycloaddition |
| C=C1OCC=C=C1Br.F | 2.35 ± 0.03 | 0.78 ± 0.03 | loss of hydrogen fluoride |
| Br.CC1(F)C#CC=CO1 | 2.76 ± 0.03 | 1.21 ± 0.03 | loss of hydrogen bromide |


From CC=S.CN1C=C=NC1

| product | barrier (eV) | reaction energy (eV) | kind |
|---|---|---|---|
| C=CSC1C=NCN1C | -0.06 ± 0.03 | -3.03 ± 0.03 | addition |


From C=C(C)OBC.C[C@H]1O[C@@]1(F)Cl

| product | barrier (eV) | reaction energy (eV) | kind |
|---|---|---|---|
| C[BH-]1OC(F)(Cl)C(C)CC(C)=[O+]1 | 1.11 ± 0.04 | -2.32 ± 0.04 |  |


From C[C@H](CN)C/C=C/[C@@H](C)CN

| product | barrier (eV) | reaction energy (eV) | kind |
|---|---|---|---|
| C=N.CCC/C=C/C(C)CN | 4.58 ± 0.03 | 0.98 ± 0.03 |  |


From C=NC(=S)C(=C)CCC

| product | barrier (eV) | reaction energy (eV) | kind |
|---|---|---|---|
| C#[N+]/C([S-])=C(\C)CCC | 2.40 ± 0.03 | 1.54 ± 0.03 | [1,5] hydrogen shift |